Loss of bromide, calculated barrier and reaction energy (electronic energies, gas phase; products in contact; machine-learned potential, ±2 kJ/mol)

(barrier, reaction energy; kJ/mol)
[O-]CCC(Cl)Br>>ClC1CCO1.[Br-]  46  -144
CC(N)([O-])CBr>>CC(=O)CN.[Br-]  76  -178
[O-]CCC(Cl)Br>>OC/C=C/Cl.[Br-]  118  -189
[O-]CCC(Cl)Br>>OC/C=C\Cl.[Br-]  128  -159
CC(N)([O-])CBr>>CC1(N)CO1.[Br-]  141  -86
CC(N)([O-])CBr>>NC1(O)CC1.[Br-]  185  -121